C=CC(=O)CCC(=O)O with 6 partners: lowest calculated barriers found (electronic energies, gas phase; relative to separate molecules; machine-learned potential, ±3 kJ/mol)

- diazomethane → O=C(O)CCC(=O)C1CCN=N1 (barrier 28 kJ/mol, reaction energy -154 kJ/mol)
- hydrogen bromide → O=C(O)CC/C(O)=C/CBr (barrier 28 kJ/mol, reaction energy -44 kJ/mol)
- cyclopentadiene → O=C(O)CCC(=O)[C@@H]1C[C@H]2C=C[C@@H]1C2 (barrier 41 kJ/mol, reaction energy -123 kJ/mol)
- hydrogen cyanide → C=CC(=O)CCC(=O)OC=N (barrier 103 kJ/mol, reaction energy -9 kJ/mol)
- methanethiol → CSCCC(=O)CCC(=O)O (barrier 147 kJ/mol, reaction energy -97 kJ/mol)
- phenol → C=CC(O)(CCC(=O)O)Oc1ccccc1 (barrier 153 kJ/mol, reaction energy -10 kJ/mol)